Ring closure (ring of 4), calculated reaction energy (electronic energies, gas phase; closed-shell steps only; machine-learned potential)

(reaction energy; kcal/mol)
C=C=C(C(Br)=C=O)N(C)OC | C=C1C(=O)C(Br)=C1N(C)OC | -25.2 ± 0.8
CC1(C(=S)C=S)CON1 | CC12CO[NH+]1C([S-])C2=S | 17.4 ± 0.6
C=C=C(/C=C/O)C(C)(O)F | C=C1C([C@@](C)(O)F)=C[C@H]1O | -2.4 ± 0.7
C/C(N)=C(/C)C=C(S)S | CC1=CC(S)(S)C1(C)N | 9.8 ± 0.7
C=CC(C)=C=NC=O | CC1=CC/C1=N/C=O | -5.7 ± 0.6
C=CC(=C=NCC)SN | CC/N=C1\CC=C1SN | -0.1 ± 0.6
C=NC(=C)/C=C(/Cl)Br | Cl/C(Br)=C/C1=NCC1 | -1.7 ± 0.6
C=NC(=C)/C=C(/Cl)Br | C=NC1=CC(Cl)(Br)C1 | 1.2 ± 0.6
C=C/C(CF)=C(\CN)CO | NCC1(CO)CC=C1CF | 3.7 ± 0.7
C=CBC(OC)=C(N)N | COC1(C(N)=[NH2+])[BH-]=CC1 | 29.7 ± 0.6
C=CC1=C(F)NCN1 | FC12CC=C1NCN2 | 17.7 ± 0.6
C=CC1=C(C)CO1 | CC12CC=C1OC2 | 38.6 ± 0.3